Isomers, calculated energies in kJ/mol (electronic energies, gas phase; best shapes found)

isomer,energy
O[C@@H]1CP2NC[C@H]1SN2,0
C[C@@]1(O)[C@H]2CNP1NS2,4 ± 3
C=C(O)C(S)CNP=N,65 ± 3
C=C(O)C1CNPNS1,71 ± 3
C=C(O)C1C[NH2+]P[N-]S1,193 ± 3
C=C(O)[C-]1C[NH2+]PNS1,255 ± 3

---

isomer,energy
C=CC1=NC(=S)[SiH](C)O1,0
C=C=C=NC(=S)[SiH](C)O,166 ± 3
C[SiH](O)/C(S)=N/C1=C=C1,295 ± 3

---

isomer,energy
C=CC#CC(C)(C)C,0
C=C(C)CC#CCC,6 ± 1
C=C(C)CC=C=CC,11 ± 1
CC=C=C1CC1(C)C,68 ± 1
CC1C#CCC1(C)C,202 ± 2

---

isomer,energy
C/C=C1\OCN[C@@H](NS)[C@H]1S,0
CC(C/N=C/NS)/C(O)=C\S,6 ± 3
C=N[C@@H](NS)[C@@H](S)/C(O)=C/C,41 ± 3
C=N[C@@H](NS)[C@@H]([S-])C(=[OH+])CC,141 ± 3

---

isomer,energy
CCC1=N[C@@H](C)C[C@H]1Cl,0
C/C=N/C(CC)=C(\C)Cl,79 ± 3
C=C(Cl)/C(CC)=N\CC,105 ± 3
C/C=N/[C@@]1(CC)C[C@@H]1Cl,130 ± 3

---

isomer,energy
CNC(C)(O)N(C)C,0
CN(C)C(C)(C)NO,142 ± 2
CN(C)C(C)(C)[NH2+][O-],218 ± 2

---

isomer,energy
COC1N=C(C)CN1,0
CO[C@@H]1N=C[C@@H](C)N1,16 ± 2
C=NC(/N=C/C)OC,95 ± 2
C=CNC(N=C)OC,112 ± 2

---

isomer,energy
C=C/C(=N\C)C(=C)C=N,0
C=C=C(N=C)C(=C)CN,81 ± 3
C=C=C1C(=C)CNN1C,121 ± 3
C=C=C1N(C)N2CC12C,233 ± 3

---

isomer,energy
C#CC1=C(C)NC(C=C)O1,0
C#C/C([O-])=C(C)/[NH+]=C/C=C,12 ± 3
C#C[C@@]12C[C@@H]1N[C@@H](C=C)O2,72 ± 3
C[C@@]12N[C@H]3OC1=C=CC[C@H]32,158 ± 3

---

isomer,energy
C=C1CCC(C)C1=N,0
C[C@@H]1CC[C@]1(C)C#N,8 ± 2
C[C@@H]1CC[C@@]2(C)N=C12,176 ± 2
CC12CCC3(C)[C-]1[NH+]23,274 ± 2